Computed reactions, easiest found (gas phase, no zero-point energy; machine-learned potential, ±2 kcal/mol)

# CC[C@@H](C)[C@]1(CF)C=CC#[PH]1
- CCC(C)/C(=C\C=C=P)CF: reaction energy -30.8 kcal/mol   barrier 10.3 kcal/mol  (ring opening)
- CC[C@@H](C)[C@]1(CF)C=CC=P1: reaction energy -61.9 kcal/mol   barrier 12.8 kcal/mol  ([1,2] hydrogen shift)
- CCC(C)/C(=C/C=C=P)CF: reaction energy -31.6 kcal/mol   barrier 21.3 kcal/mol  (ring opening)